Easiest reactions found, calculated (gas phase, electronic energies; reactants and products apart; closed-shell steps only; from a machine-learned potential)

reaction, barrier, reaction energy (kJ/mol)
CCC(C)C1=CCCN1 >> C/C=C1/CCCN1.C=C  244 ± 3  110 ± 3
CCC(C)C1=CCCN1 >> CC/C(C)=C1\[CH-]CC[NH2+]1  327 ± 3  250 ± 3
COC(N)C#N.OCPNCS >> COC(N)C(=N)OCPNCS  224 ± 4  -51 ± 4
COC(N)C#N.OCPNCS >> COC(N)[C]NSCNPCO  282 ± 4  172 ± 4
COC(N)C#N.OCPNCS >> COC(N)C(=N)P(CO)NCS  318 ± 4  -58 ± 4
COC(N)C#N.OCPNCS >> CO[C@H](N)C(=N)[C@@H](O)PNCS  358 ± 9  -67 ± 4
C=C(S)C(C)(CC)CF >> CCC(C)(CF)C(C)=S  231 ± 3  -14 ± 3
C=C(S)C(C)(CC)CF >> C/C(S)=C(\C)CF.C=C  237 ± 3  102 ± 3
C=C(S)C(C)(CC)CF >> CC[C@](C)(CF)[C@H]1CS1  239 ± 9  -12 ± 3